Isomers, calculated energies in kcal/mol (gas phase, no zero-point energy; best shapes found)

| isomer | energy |
|---|---|
| O[C@H]1NCPO[C@@H]1O | 0.0 |
| O=C(O)C(O)NCP | 2.6 ± 0.6 |
| OC1(O)OC1NCP | 33.1 ± 0.6 |

| isomer | energy |
|---|---|
| CNNC(C)=S | 0.0 |
| CN/N=C(\C)S | 9.1 ± 0.4 |
| C=C(S)NNC | 21.3 ± 0.4 |

| isomer | energy |
|---|---|
| COC(=O)CC(=C=O)C#N | 0.0 |
| COC1=CC(C#N)C(=O)O1 | 3.2 ± 0.7 |
| COC(=O)/C=C(\C#N)C=O | 3.8 ± 0.7 |
| CO/C(O)=C/C(=C=O)C#N | 23.6 ± 0.7 |
| CO/C(O)=C\C(=C=O)C#N | 26.3 ± 0.7 |

| isomer | energy |
|---|---|
| O=C1c2ccccc2OC1CCCl | 0.0 |
| O=C=C(CCCl)Oc1ccccc1 | 39.2 ± 0.9 |
| O=C1[C@@H]2C=C[C@]3(C=C2)O[C@]13CCCl | 98.8 ± 1.0 |

| isomer | energy |
|---|---|
| C/C(=C/CCO)C(=N)F | 0.0 |
| C/C(=C\CCO)C(=N)F | 1.9 ± 0.6 |
| CCO/C=C(\C)C(=N)F | 3.1 ± 0.6 |
| C/C(=C(/N)F)C1CCO1 | 19.4 ± 0.6 |

| isomer | energy |
|---|---|
| CC(C)=C1[C@H](C)[C@H]2C[C@@H]1S2 | 0.0 |
| CC1(C)S[C@@H]2C[C@@H]3[C@H]1[C@]23C | 4.2 ± 0.7 |
| C[C@H]1C2=CC[C@H]1SC2(C)C | 29.5 ± 0.7 |